Computed reactions, easiest found (gas phase, electronic energies; reactants and products apart; closed-shell steps only; machine-learned potential)

From CC(C)(O)C(=S)Cl
→ CC(=O)C(C)(S)Cl: reaction energy -5.8 ± 0.5 kcal/mol, barrier 39.9 ± 0.5 kcal/mol
→ CC1(C)OC1=S.Cl: reaction energy +24.3 ± 0.5 kcal/mol, barrier 47.1 ± 0.5 kcal/mol
→ CC(C)=O.Cl.[C-]#[S+]: reaction energy +46.0 ± 0.5 kcal/mol, barrier 52.9 ± 0.5 kcal/mol
→ CC1(C)OC1(S)Cl: reaction energy +16.3 ± 0.5 kcal/mol, barrier 53.1 ± 0.5 kcal/mol
→ CC(C)=C(Cl)SO: reaction energy +14.7 ± 0.5 kcal/mol, barrier 70.0 ± 0.5 kcal/mol
→ C=C(C)C(=S)Cl.O: reaction energy +13.8 ± 0.5 kcal/mol, barrier 72.1 ± 0.5 kcal/mol
→ C.CC(=O)C(=S)Cl: reaction energy +13.8 ± 0.5 kcal/mol, barrier 92.7 ± 0.5 kcal/mol
From O=C1CC=C(O)OC1
→ O=C=CCC(=O)CO: reaction energy +8.8 ± 0.3 kcal/mol, barrier 46.9 ± 0.3 kcal/mol
→ O=C1CC(C(=O)O)C1: reaction energy -14.4 ± 0.3 kcal/mol, barrier 49.4 ± 2.0 kcal/mol
→ O=C1CCC(=O)OC1: reaction energy -18.9 ± 0.3 kcal/mol, barrier 51.2 ± 0.3 kcal/mol
→ OC1=CC=C(O)OC1: reaction energy +7.2 ± 0.3 kcal/mol, barrier 71.1 ± 0.3 kcal/mol
From C=NC(N)(F)CCN
→ C=NC(=N)CCN.F: reaction energy +11.8 ± 0.6 kcal/mol, barrier 38.4 ± 0.6 kcal/mol
→ NC1(F)CCNCN1: reaction energy -16.6 ± 0.6 kcal/mol, barrier 44.5 ± 0.6 kcal/mol
→ C=N.N=C(F)CCN: reaction energy +17.3 ± 0.6 kcal/mol, barrier 59.3 ± 0.6 kcal/mol
→ C=CC(N)(F)N=C.N: reaction energy +16.6 ± 0.6 kcal/mol, barrier 63.7 ± 0.6 kcal/mol
→ N[C@H]1CN[C@](N)(F)C1: reaction energy -16.1 ± 0.6 kcal/mol, barrier 89.0 ± 0.6 kcal/mol
→ C=NC(=N)F.CCN: reaction energy +20.1 ± 0.6 kcal/mol, barrier 105.0 ± 0.6 kcal/mol
From C=C(C)[C@](CN)(CF)[C@@H](C)F
→ C=CC(CN)(CF)C(=C)C.F: reaction energy +16.1 ± 0.8 kcal/mol, barrier 59.6 ± 0.8 kcal/mol
→ C[C@@H](F)[C@]1(CF)CNC1(C)C: reaction energy +1.9 ± 0.8 kcal/mol, barrier 72.2 ± 0.8 kcal/mol
→ C=C(C)[C@]1(C[C@@H](C)F)CN1.F: reaction energy +15.4 ± 0.8 kcal/mol, barrier 85.7 ± 0.8 kcal/mol
From C=C=NC(C)O.CSN=C=N
→ CSN(C#N)/C(C)=N\C(C)O: reaction energy -31.4 ± 0.8 kcal/mol, barrier 22.5 ± 0.8 kcal/mol
From CNN(C)C1=CC1
→ C=C[C]N(C)NC: reaction energy -3.2 ± 0.5 kcal/mol, barrier 32.9 ± 0.5 kcal/mol
→ C=N.CN=C1CC1: reaction energy -17.6 ± 0.5 kcal/mol, barrier 43.8 ± 0.7 kcal/mol